[1,6] hydrogen shift, calculated barrier (gas phase, electronic energies; closed-shell steps only; machine-learned potential, ±3 kJ/mol)

(barrier; kJ/mol)
- C=N[C@@H](C)[C@@](C)(O)/N=C(/O)S → C=[NH+][C@@H](C)[C@@](C)(O)/N=C(/O)[S-]: 47
- O=C(O)CC/C(O)=[O+]/CS → O=C(CCC(O)=[OH+])OCS: 55
- OP(F)C1=CCN=C=C1 → OP(F)C1=C[C]N=CC1: 198
- C#CN=C=C(CPC)OC → C=C=N[C]/C(=C/PC)OC: 224
- C=C=N/N=C(\C)C=N → C=C(C=N)[N-][N+]#CC: 270
- N/C(S)=N\C1=C(O)CN=C1 → N=C(S)[N-]C1=C(O)C[NH+]=C1: 286